Addition: 6 computed examples (gas phase, no zero-point energy; relative to separate molecules; closed-shell steps only; from a machine-learned potential, ±0.03 eV)

reaction energy in eV
C=COC.c1ccncc1 | C=COCC1C=CCN=C1 | 0.40
BC.C[Si](C)(C)c1ccccn1 | BC[C@H]1C=CC=N[C@@H]1[Si](C)(C)C | 0.52
C=C(C)c1ccccn1.CO | C=C(C)C1=NC(CO)C=CC1 | 0.10
B.NCc1ccccn1 | B[C@H]1C=C[C@H](CN)N=C1 | 0.07
BO.C#Cc1ccccn1 | C#CC1=NCC=CC1BO | -0.02
Cl.[SiH3]c1ccccn1 | [SiH3][C@H]1C=C[C@H](Cl)C=N1 | 0.65